Calculated relative energies of isomers, kcal/mol (gas phase, no zero-point energy; best shapes found; ±0.6 kcal/mol)

CC(CCF)C(=O)Cl < C[C@H]1CCO[C@@]1(F)Cl < C[C@]1(Cl)CCO[C@H]1F < C[C@]1(Cl)OCC[C@H]1F < C=C[C@H](C)[C@](O)(F)Cl < C/C(CCO)=C(\F)Cl
0.0, 3.0, 3.9, 6.6, 11.1, 23.8